Calculated reactions, lowest barriers found (gas phase, no zero-point energy; reactants and products apart; from a machine-learned potential)

C=C/N=C(\C=N)NO
- ONC1=CNCC=N1: Ea = 28.9 ± 0.6 kcal/mol, ΔE = -4.4 ± 0.6 kcal/mol
- C/C=N\C(=C=N)NO: Ea = 49.2 ± 0.6 kcal/mol, ΔE = 20.0 ± 0.6 kcal/mol
- C=C=N/C(=C\N)NO: Ea = 54.0 ± 0.6 kcal/mol, ΔE = 14.1 ± 0.6 kcal/mol

N/C=C1/CC(F)(Br)C(=O)O1
- Br.N/C=C1/C=C(F)C(=O)O1: Ea = 54.9 ± 0.7 kcal/mol, ΔE = 8.8 ± 0.7 kcal/mol
- N[C@@H]1C(=O)C[C@](F)(Br)C1=O: Ea = 57.9 ± 0.7 kcal/mol, ΔE = 3.5 ± 0.7 kcal/mol
- N=C[C@@]12C[C@](F)(Br)[C@]1(O)O2: Ea = 58.2 ± 0.7 kcal/mol, ΔE = 47.0 ± 0.7 kcal/mol
- F.N/C=C1/C=C(Br)C(=O)O1: Ea = 63.6 ± 0.7 kcal/mol, ΔE = -0.8 ± 0.7 kcal/mol
- O=C1[NH2+]C=C([O-])CC1(F)Br: Ea = 76.4 ± 0.7 kcal/mol, ΔE = 44.3 ± 0.7 kcal/mol
- NC=C=CC(F)(Br)C(=O)O: Ea = 91.6 ± 0.7 kcal/mol, ΔE = 24.1 ± 0.7 kcal/mol
- N=CC1=CC(F)(Br)C(=O)O1.[H][H]: Ea = 97.2 ± 0.8 kcal/mol, ΔE = 36.7 ± 0.7 kcal/mol

C=C=C=C(F)C(=N)SC
- C=CC#CF.CSC#N: Ea = 52.8 ± 0.6 kcal/mol, ΔE = 23.7 ± 0.6 kcal/mol
- CSC1=C(F)C#CCN1: Ea = 57.5 ± 0.6 kcal/mol, ΔE = 31.8 ± 0.7 kcal/mol

N[C@@H]1NSC(=S)[C@@H](N)N1
- N=CNSC(=S)C(N)N: Ea = 50.8 ± 0.7 kcal/mol, ΔE = 4.8 ± 0.6 kcal/mol
- N=CC(=S)SNC(N)N: Ea = 68.8 ± 0.7 kcal/mol, ΔE = 10.1 ± 0.6 kcal/mol

CSC/N=C(\O)OC(C)=S
- CC(=O)S.CSCN=C=O: Ea = 17.5 ± 0.7 kcal/mol, ΔE = -9.5 ± 0.7 kcal/mol
- C=NC(=O)OC(C)=S.CS: Ea = 22.1 ± 0.7 kcal/mol, ΔE = 12.6 ± 0.7 kcal/mol
- C=C=S.CSCNC(=O)O: Ea = 30.8 ± 0.8 kcal/mol, ΔE = 0.3 ± 0.7 kcal/mol

CCC1(O)CN1COC
- CCC(=O)CNCOC: Ea = 39.8 ± 0.6 kcal/mol, ΔE = -21.5 ± 0.6 kcal/mol
- [CH2-]/[N+](COC)=C(/O)CC: Ea = 46.0 ± 0.6 kcal/mol, ΔE = 29.3 ± 0.6 kcal/mol
- CC.COCN1CC1=O: Ea = 93.8 ± 0.6 kcal/mol, ΔE = 19.3 ± 0.6 kcal/mol

C=C(NF)OC.COC(=O)CF
- CO/C(=C\F)OC(C)(NF)OC: Ea = 40.6 ± 0.9 kcal/mol, ΔE = 10.4 ± 0.8 kcal/mol
- CO/C(COC(CF)OC)=N\F: Ea = 59.0 ± 0.8 kcal/mol, ΔE = 0.8 ± 0.8 kcal/mol
- COC(CF)(CC(=O)NF)OC: Ea = 65.6 ± 0.8 kcal/mol, ΔE = -17.8 ± 0.8 kcal/mol

C=C1NC(=O)C(=C)C1C
- C=C1N=C(O)C(=C)C1C: Ea = 52.1 ± 0.6 kcal/mol, ΔE = 11.2 ± 0.6 kcal/mol
- C=C1C(=O)N[C@@H]2C[C@]12C: Ea = 68.2 ± 2.1 kcal/mol, ΔE = 11.6 ± 0.6 kcal/mol
- C=C1C(=O)N=C(C)C1C: Ea = 73.9 ± 0.6 kcal/mol, ΔE = 4.2 ± 0.6 kcal/mol
- CC1C(=N)CCC1=C=O: Ea = 84.2 ± 2.1 kcal/mol, ΔE = 19.7 ± 0.6 kcal/mol